Calculated reactions, lowest barriers found (gas phase, electronic energies; products apart; closed-shell steps only; machine-learned potential)

Reactant: F[C@@H]1C[C@@]2(F)C[C@@]2(F)O1
Product: C=C1OC(F)CC1(F)F
Reaction energy: -22.1 ± 0.6 kcal/mol
Barrier: 58.7 ± 2.1 kcal/mol

Reactant: F[C@@H]1C[C@@]2(F)C[C@@]2(F)O1
Product: F.F[C@@]12C=CO[C@]1(F)C2
Reaction energy: 16.6 ± 0.6 kcal/mol
Barrier: 58.9 ± 0.6 kcal/mol

Reactant: F[C@@H]1C[C@@]2(F)C[C@@]2(F)O1
Product: C=C(F)C(=C)F.O=CF
Reaction energy: 1.0 ± 0.7 kcal/mol
Barrier: 62.8 ± 0.6 kcal/mol

Reactant: F[C@@H]1C[C@@]2(F)C[C@@]2(F)O1
Product: C[C@@]1(F)O[C@H](F)C=C1F
Reaction energy: -20.9 ± 0.6 kcal/mol
Barrier: 74.9 ± 2.1 kcal/mol

Reactant: F[C@@H]1C[C@@]2(F)C[C@@]2(F)O1
Product: F.F[C@@H]1CC2=C[C@@]2(F)O1
Reaction energy: 44.8 ± 0.6 kcal/mol
Barrier: 83.5 ± 0.6 kcal/mol

Reactant: F[C@@H]1C[C@@]2(F)C[C@@]2(F)O1
Product: O[C@H](F)C[C@@]1(F)C=C1F
Reaction energy: 26.1 ± 0.6 kcal/mol
Barrier: 83.7 ± 0.6 kcal/mol

Reactant: F[C@@H]1C[C@@]2(F)C[C@@]2(F)O1
Product: F.F[C@@H]1C=C2C[C@@]2(F)O1
Reaction energy: 49.9 ± 0.6 kcal/mol
Barrier: 87.9 ± 0.6 kcal/mol

Reactant: F[C@@H]1C[C@@]2(F)C[C@@]2(F)O1
Product: F.F[C@@H]1C[C@@]2(F)C=C2O1
Reaction energy: 55.0 ± 0.6 kcal/mol
Barrier: 88.4 ± 0.6 kcal/mol